Calculated relative energies of isomers, kcal/mol (gas phase, no zero-point energy; best shapes found)

C=C(CC)C(=S)CF < C/C=C(/C)C(=S)CF < C=C(S)/C(=C\C)CF < C/C=C1/CC1(S)CF < C[C@@H](F)[C@]12C[C@@]1(S)C2
0.0, 0.1 ± 0.6, 2.5 ± 0.6, 18.0 ± 0.6, 22.0 ± 0.6

C/N=C/CC(=O)C(=O)S < C=N[C@H]1C[C@@H](O)C(=S)O1 < CN1O[C@@H]2C[C@H]1OC2=S
0.0, 4.2 ± 0.6, 38.1 ± 0.6

C=C=NC(=C)C(=O)F < C=C1N=C=CC1(O)F < O[C@@]1(F)[C@H]2C[C@]13N=C23
0.0, 62.1 ± 2.1, 92.8 ± 2.1

OCOCNC=S < NC(C=S)OCO < N=CC(S)OCO < OCO[C@@H]1N[C@H]1S
0.0, 9.2 ± 0.5, 12.8 ± 0.5, 24.9 ± 0.5

NC1=C(Cl)C(N)(O)C=NC1=S < N[C@@]12O[C@@H]1N=C([S-])C(=[NH2+])[C@H]2Cl < N=C1[C@]2(Cl)[C@@](N)(O)C=N[C@]12S
0.0, 31.2 ± 0.8, 38.7 ± 0.8

CC(C)=CC#N < C=C(C)CC#N < C=C(C)C=C=N < [C-]#[N+]CC(=C)C < C=C(C)C1C=N1 < CC1=C(C=N)C1
0.0, 4.8 ± 0.4, 27.4 ± 0.4, 27.8 ± 0.4, 47.0 ± 0.4, 51.8 ± 0.4

O=C1BN[C@@H]([C@H](O)F)CS1 < [O+]#C[BH-]1CSC(C(O)F)N1 < O=CSCBN[C@@H]1O[C@@H]1F < O=CSCBN[C@@H]1O[C@H]1F < O=C1SC[BH-]1[NH2+]C1OC1F < O=C[BH-](C=S)[NH2+]C1OC1F
0.0, 16.1 ± 0.8, 32.7 ± 0.8, 34.9 ± 0.8, 48.2 ± 0.8, 60.8 ± 0.8

O=C=CC1CS1 < O=CC#CCS < O=C1C=C1CS < O=C1CC12CS2 < C=C1C(=O)C1S < OC1=CC/1=C/S
0.0, 18.1 ± 0.4, 22.8 ± 0.4, 26.1 ± 0.4, 32.0 ± 0.4, 40.5 ± 0.4

COC(=S)/C=C1/CCC1(F)Br < C=C(F)C(=C)[C@H]1S[C@]1(Br)OC < CO[C@@]1(Br)S[C@@H]1C1=C(F)CC1 < COC(C(=S)Br)C1=C(F)CC1 < COC(S)(Br)/C=C1\CC=C1F
0.0, 9.6 ± 0.8, 17.7 ± 0.8, 20.0 ± 0.8, 21.1 ± 0.8

CCC(=O)C/C=C\C=O < CCC1(O)CC=C1C=O < CCC(=O)CC=C=CO < CC/C(O)=C/C=C=CO
0.0, 17.8 ± 0.4, 23.3 ± 0.4, 29.7 ± 0.4